Computed reactions and barriers (gas phase, electronic energies; products apart)

C1CC[NH:2]P([NH2:1])C1>>C1CC[NH2+:2]P([NH-:1])C1
broken N1-H3; formed N2-H3
barrier 46.9 ± 0.5 kcal/mol, ΔE 30.6 ± 0.5 kcal/mol

C1CC[NH:3][P:2]([NH2:1])C1>>C1CC[N:3]=[P:2]C1.[NH3:1]
broken N1-P2, N3-H4; formed N1-H4
barrier 54.7 ± 0.5 kcal/mol, ΔE 34.0 ± 0.5 kcal/mol

C1CN[P:2]([NH2:1])[CH2:3]C1>>C(CN[P:2]=[NH:1])C[CH3:3]
broken N1-H4, P2-C3; formed C3-H4
barrier 78.3 ± 0.5 kcal/mol, ΔE 14.8 ± 0.5 kcal/mol

N[P:1]1CCC[CH2:2][NH:3]1>>N[PH:1]CCC[CH:2]=[NH:3]
broken P1-N3, C2-H4; formed P1-H4
barrier 80.3 ± 2.1 kcal/mol, ΔE 26.7 ± 0.5 kcal/mol

NP1CC[CH2:1][CH2:2][NH:3]1>>NP(CC[CH3:1])[N:3]=[CH2:2]
broken C1-C2, N3-H4; formed C1-H4
barrier 110.8 ± 0.5 kcal/mol, ΔE 19.3 ± 0.5 kcal/mol